Calculated relative energies of isomers, kJ/mol (gas phase, no zero-point energy; best shapes found; machine-learned potential, ±3 kJ/mol)

Cc1[o+][cH-]ncc1=N  0
CC#CN/C=N/C=O  6
CC1=C2NC2N=CO1  127

CC1=CC(O)C(C=S)=C1O  0
CC1=C(O)C=CSC1C=O  24
CC1=C(O)[C@H](C=S)[C@H]2O[C@@H]12  132
CC(=C=O)[C@@H]1O[C@@H]1/C=C/S  184

CB1C=CN(C)C1C  0
C=CB(C)C/C=N/C  89
C[N+]1=CC[B-]2(C)CC12  127
C/N=C/C=B/C(C)C  183

CC(=S)c1ccccc1  0
C=C1SC12C=CC=CC2  174
CC(=S)C1=C=CC=CC1  297
CC1=C2C=C[C@H]3[C@@H](S1)[C@@H]23  306
C/C(S)=C1/C2=CC=CC21  355

C[SiH2]C(=C=CCF)C#N  0
C=C1[Si@H](C)[C@@]1(C#N)CF  17
C=C1[Si@H](C)[C@]1(C#N)CF  22
C#CC(C#N)(CF)[SiH2]C  33

OC1C=CP(Cl)C1  0
O[C@H]1CC=P[C@H]1Cl  75
O[C@H]1C=CP[C@H]1Cl  90
O[C@@H]1C=C[C@H](Cl)P1  99
Cl[C@@H]1PC[C@@H]2O[C@@H]21  141

[C-]#[N+]C(C)(CN)CBr  0
C/C(CN)=N\C=C\Br  1
C[C@]1(CN)N=C[C@@H]1Br  16
C[C@]12CN[C@H](N1)[C@@H]2Br  27

C#CCCCSB(C)C  0
C#CCC(CC)SBC  39
C#CCC1C[S+]1[BH-](C)C  170

CCC(C)[Si](C)(CC)CC  0
CC[C@H](C)CC[Si@H](C)CC  22
CC[SiH](C)C(C)(CC)CC  35

CC[C@]1(N)OCO[C@@]1(C)O  0
C[C@H]1C[C@H](O)OCO[C@H]1N  34
C/C=C(/N)OCOC(C)O  77